[R]C1CN1: computed barriers for 13 substituents R (gas phase, electronic energies; closed-shell steps only; lowest routes found; machine-learned potential)

R = methylthio: CSC1CN1 → C=NCSC

barrier, kcal/mol
C[Si](C)(C)C1CN1 → C=NC[Si](C)(C)C: 66.7 ± 0.5
[SiH3]C1CN1 → C=NC[SiH3]: 67.4 ± 0.3
CC(=O)CC1CN1 → C=NCCC(C)=O: 69.7 ± 0.5
O=C(O)CC1CN1 → C=NCCC(=O)O: 70.2 ± 0.5
c1cc(C2CN2)ccn1 → C=NCc1ccncc1: 70.5 ± 0.6
FC(F)(F)c1ccc(C2CN2)cc1 → C=NCc1ccc(C(F)(F)F)cc1: 70.5 ± 0.9
CC(C)(C)C1CN1 → C=NCC(C)(C)C: 70.6 ± 0.5
c1csc(C2CN2)c1 → C=NCc1cccs1: 70.7 ± 0.6
COCC1CN1 → C=NCCOC: 70.7 ± 0.4
C=CC1CN1 → C=CCN=C: 71.2 ± 0.4
OCCC1CN1 → C=NCCCO: 72.8 ± 0.4
N#CC1CN1 → C=NCC#N: 73.4 ± 0.4
CSC1CN1 → C=NCSC: 73.8 ± 0.4